Computed barriers and reaction energies (gas phase, no zero-point energy; reactants and products apart; machine-learned potential, ±0.6 kcal/mol)

CC(=O)CC[C:1](=O)[F:2].[OH2:3]>>CC(=O)CC[C:1](=O)[OH:3].[FH:2]
broken C1–F2, O3–H4; formed C1–O3, F2–H4
barrier 33.8 kcal/mol, ΔE = -6.1 kcal/mol

C[C:1](CCC(=O)F)=[O:2].[OH2:3]>>C[C:1](CCC(=O)F)([OH:2])[OH:3]
broken O3–H4; formed C1–O3, O2–H4
barrier 34.2 kcal/mol, ΔE = -8.5 kcal/mol

CC(=O)CC[C:1](F)=[O:2].[OH2:3]>>CC(=O)CC[C:1](F)([OH:2])[OH:3]
broken O3–H4; formed C1–O3, O2–H4
barrier 40.4 kcal/mol, ΔE = -6.9 kcal/mol